Calculated barriers for different R in [R]CN=C=N with hydrogen cyanide (addition) (gas phase, electronic energies; relative to separate molecules; lowest routes found; machine-learned potential, ±3 kJ/mol)

R = trimethylsilyl: C#N.C[Si](C)(C)CN=C=N → C=NC(=N)/N=C\[Si](C)(C)C

barrier, reaction energy (kJ/mol)
- trimethylsilyl  170  -6
- fluoro  180  -26
- fluoromethyl  187  -6
- 2-hydroxyethyl  194  -14
- H  194  -5
- difluoromethyl  201  10
- dihydroxyboryl  204  -13